Addition: 10 computed examples (gas phase, electronic energies; relative to separate molecules; from a machine-learned potential)

(barrier, reaction energy; eV)
- C=CC(C)N=O.SNC1=CCC1 → C=CC(C)N(O)[NH+]([S-])C1=CCC1: 0.55 ± 0.04, 0.23 ± 0.04
- FC1NC1=S.O/C=C/Br → O[C@@H](CBr)SC1=N[C@H]1F: 0.80 ± 0.03, -1.21 ± 0.03
- C=CC(P)CBr.CC(C)C(=N)O → CC(C)C(=O)N[C@@H](C)[C@@H](P)CBr: 1.31 ± 0.04, -1.44 ± 0.04
- C/C(S)=C/C#N.CC1=C(F)C1F → C=C(S)[C@@H](C#N)[C@]1(F)[C@@H](C)[C@@H]1F: 1.31 ± 0.04, -1.48 ± 0.04
- CC(C)(N)CS.O=CC(=O)CO → CC(C)(N)CSC(O)C(=O)CO: 1.46 ± 0.04, -0.82 ± 0.04
- C/C=C/C(F)Cl.SP1C=CCC1 → CC[C@@H]([C@H](F)Cl)[C@H]1C=CCP1S: 1.54 ± 0.04, -0.93 ± 0.04
- C=C1C2=CC12.CSC(=O)CS → CSC(=O)CS[C@@]1(C)C2=C[C@@H]21: 1.63 ± 0.09, -1.25 ± 0.04
- N/C=C(\O)CN.N/C=C\Cl → N=C[C@@](O)(CN)[C@H](N)CCl: 1.68 ± 0.03, -0.80 ± 0.03
- CC(=N)C(N)S.CCC#CPO → CC/C(=C\PO)SC(N)C(C)=N: 2.18 ± 0.04, -1.40 ± 0.04
- CCC([SiH3])S.N#C[C]NC#N → CCC(S)[SiH2]/C(C#N)=[NH+]\[C-]=N: 2.24 ± 0.03, -1.16 ± 0.03